Calculated reactions (gas phase, no zero-point energy; reactants and products apart; machine-learned potential)

CC(CC=C=N)[NH:1][O:2][Br:3] → CC(CC=C=N)[NH+:1]([O-:2])[Br:3] ([1,2] shift of a group): broken O2-Br3; formed N1-Br3; Ea = 15.6 ± 2.1 kcal/mol   energy change -5.5 ± 0.6 kcal/mol

C[CH:1](CC=C=N)[NH:2][O:3]Br → Br[OH:3].C[C:1](CC=C=N)=[NH:2] (fragmentation): broken C1-H4, N2-O3; formed O3-H4; Ea = 55.0 ± 0.7 kcal/mol   energy change -15.5 ± 0.6 kcal/mol

CC(C[CH:1]=[C:2]=N)[NH:3]OBr → CC1C[CH2:1][C:2](=N)[N:3]1OBr (rearrangement): broken N3-H4; formed C1-H4, C2-N3; Ea = 60.0 ± 0.6 kcal/mol   energy change -33.0 ± 0.7 kcal/mol

CC(C[CH:1]=C=[NH:2])NOBr → CC(C[CH2:1]C#[N:2])NOBr (rearrangement): broken N2-H3; formed C1-H3; Ea = 73.5 ± 0.6 kcal/mol   energy change -25.2 ± 0.6 kcal/mol

---

FC(Br)=[C:4]=C[NH2:3].O=C(N1NO1)[C:2]#[N:1] → O=C(N1NO1)[C:2](=[NH:1])/[C:4](C=[NH:3])=C(\F)Br (addition): broken N3-H5; formed N1-H5, C2-C4; Ea = 11.8 ± 0.9 kcal/mol   energy change -33.6 ± 0.9 kcal/mol

N#CC(=O)[N:1]1[NH:2][O:3]1.NC=[C:4]=C(F)Br → N#CC(=O)[N:1]=[NH:2].[NH2+]=C/[C:4](=C(\F)Br)[O-:3] (exchange): broken N1-O3, N2-O3; formed O3-C4; Ea = 15.2 ± 0.9 kcal/mol   energy change -72.8 ± 0.9 kcal/mol